[1,3] shift of a group: 15 computed examples (electronic energies, gas phase; closed-shell steps only)

(barrier, reaction energy; kcal/mol)
N=C=C(Br)C1(O)CO1 | N=C1COC(O)=C1Br | 42.5 ± 0.6 | -42.7 ± 0.6
CC(C)/C=C1/CCOP(C)C1 | C=C1CCOP(C)C1C(C)C | 54.0 ± 0.8 | 5.0 ± 0.8
COC1=C(C(C)C)SBCO1 | CC(C)C1(C)SBCOC1=O | 52.5 ± 2.2 | -29.9 ± 0.8
COCC#CONCN | COCC(=C=O)NCN | 26.0 ± 2.1 | -63.1 ± 0.6
C[C@@]1(Br)C(=S)[C@@H]1N | C/C(Br)=C1\SC1N | 13.0 ± 0.5 | -17.3 ± 0.5
COC[CH+][C@@H]1C[C@@H]1C | [CH2+][C@@H]1[C@H](C)[C@H]1COC | 8.1 ± 0.3 | 3.5 ± 0.3
C=NC(O)(Br)OC | CO/C(Br)=N\CO | 66.5 ± 0.5 | 3.1 ± 0.5
CCCC1=C(C)N(O)SC1 | CCCC1(/C(C)=N/O)CS1 | 37.8 ± 0.7 | -6.8 ± 0.7
CC=C=C(O)CCl | CC(O)C#CCCl | 67.4 ± 0.5 | 3.6 ± 0.5
N/C(Br)=C(\Br)CO | C=C(Br)C(N)(O)Br | 63.4 ± 0.5 | -3.2 ± 0.5
C/C=C(/NCCl)SCCC | CCCC(C)C(=S)NCCl | 72.8 ± 2.1 | -15.8 ± 0.7
CC(C)(P)N=C=C=O | CC(=C=O)/N=C(/C)P | 69.8 ± 0.6 | -24.1 ± 0.6
NC1(N)CC1N=O | NC1(N)C=NOC1 | 32.1 ± 2.1 | -29.7 ± 0.5
O=NC1C/C1=N\C[SiH3] | [SiH3]C/N=C1/CC=NO1 | 20.6 ± 0.6 | -53.7 ± 0.6
O=C(CO)[C@@H]1C[Si@@H]1Br | OCC1=CC[SiH](Br)O1 | 16.1 ± 0.6 | -42.6 ± 0.6